Partners for C=C(C)C1CN1: lowest computed barriers found (electronic energies, gas phase; relative to separate molecules; closed-shell steps only; ±0.6 kcal/mol)

| partner | products | barrier (kcal/mol) | reaction energy (kcal/mol) |
|---|---|---|---|
| 1,3-butadiene | C[C@@]1([C@H]2CN2)CC=CCC1 | 27 | -42 |
| dimethylamine | CN(C)C(C)(C)C1CN1 | 50 | -17 |
| methylamine | CNC(C)(C)C1CN1 | 52 | -18 |
| ammonia | CC(C)(N)C1CN1 | 55 | -18 |
| methanol | COC[C@@H](C)[C@H]1CN1 | 58 | -15 |